Computed activation energies (electronic energies, gas phase; relative to separate molecules; closed-shell steps only; machine-learned potential)

Reactant: ClCC1(Cl)CCCC1
Product: Cl.ClCC1=CCCC1
Barrier: 218 ± 2 kJ/mol

Reactant: ClCC1(Cl)CCCC1
Product: Cl.ClC=C1CCCC1
Barrier: 220 ± 2 kJ/mol

Reactant: ClCC1(Cl)CCCC1
Product: ClC[C@H]1CCC[C@H]1Cl
Barrier: 267 ± 3 kJ/mol

Reactant: ClCC1(Cl)CCCC1
Product: Cl.ClC[C@]12CC[C@H]1C2
Barrier: 313 ± 2 kJ/mol

* * *

Reactant: B/C=C1/SCC1C
Product: BSCC(C)C#C
Barrier: 238 ± 2 kJ/mol

Reactant: B/C=C1/SCC1C
Product: BC=C=CC.C=S
Barrier: 327 ± 9 kJ/mol

Reactant: B/C=C1/SCC1C
Product: BC=C=S.C=CC
Barrier: 340 ± 9 kJ/mol

* * *

Reactant: CC1CC=C(Cl)OC1
Product: C=CC.C=CC(=O)Cl
Barrier: 196 ± 2 kJ/mol

Reactant: CC1CC=C(Cl)OC1
Product: C=C(C)CCC(=O)Cl
Barrier: 261 ± 2 kJ/mol

* * *

Reactant: CN(CCN)/C(N)=C\Cl
Product: C[NH+](CCN)/C([NH-])=C\Cl
Barrier: 188 ± 3 kJ/mol

Reactant: CN(CCN)/C(N)=C\Cl
Product: CN(CCN)C(=N)CCl
Barrier: 196 ± 3 kJ/mol

* * *

Reactant: COC(C)(CN)[SiH2]C
Product: CO[Si@H](C)[C@H](C)CN
Barrier: 219 ± 2 kJ/mol

Reactant: COC(C)(CN)[SiH2]C
Product: CO.C[SiH2]/C(C)=C/N
Barrier: 260 ± 2 kJ/mol

Reactant: COC(C)(CN)[SiH2]C
Product: C=C(CN)[SiH2]C.CO
Barrier: 261 ± 2 kJ/mol

Reactant: COC(C)(CN)[SiH2]C
Product: C/[SiH]=C(/C)CN.CO
Barrier: 279 ± 2 kJ/mol

Reactant: COC(C)(CN)[SiH2]C
Product: COC(C)(N)C[SiH2]C
Barrier: 414 ± 2 kJ/mol

* * *

Reactant: C=C(C#CN)[C@H](C)[C@H](C)S
Product: CC1=C=C(N)S[C@@H](C)[C@H]1C
Barrier: 184 ± 3 kJ/mol

Reactant: C=C(C#CN)[C@H](C)[C@H](C)S
Product: C[C@@H]1S[C@@](C)(C#CN)[C@@H]1C
Barrier: 193 ± 9 kJ/mol

Reactant: C=C(C#CN)[C@H](C)[C@H](C)S
Product: CC(=C=C=N)[C@H](C)[C@H](C)S
Barrier: 278 ± 3 kJ/mol

Reactant: C=C(C#CN)[C@H](C)[C@H](C)S
Product: C=CC(C)C(=C)C#CN.S
Barrier: 303 ± 3 kJ/mol

* * *

Reactant: CC(=S)/N=C/Br.CC[Si](C)(N)S
Product: CC[Si@](C)(S)[NH2+][C@@H](Br)/N=C(/C)[S-]
Barrier: 25 ± 4 kJ/mol

Reactant: CC(=S)/N=C/Br.CC[Si](C)(N)S
Product: CC[Si@](C)(N)S[C@H](Br)/N=C(/C)S
Barrier: 37 ± 4 kJ/mol

Reactant: CC(=S)/N=C/Br.CC[Si](C)(N)S
Product: C/C(S)=N/[C@H](Br)[C@H](C)[Si@](C)(N)S
Barrier: 140 ± 4 kJ/mol

Reactant: CC(=S)/N=C/Br.CC[Si](C)(N)S
Product: CC[Si](C)(N)SS/C(C)=N/CBr
Barrier: 212 ± 4 kJ/mol

* * *

Reactant: c1cnc(C2CO2)nc1
Product: CC(=O)c1ncccn1
Barrier: 272 ± 9 kJ/mol

Reactant: c1cnc(C2CO2)nc1
Product: C1=NC2=COCC1C=N2
Barrier: 366 ± 3 kJ/mol